Isomers by computed energy, kJ/mol (electronic energies, gas phase; best shapes found; ±2 kJ/mol)

| isomer | energy |
|---|---|
| FC(=S)N1CCCC1 | 0 |
| C=CCC/N=C(/F)S | 115 |
| C=CCC/N=C(\F)S | 118 |
| F[C@@]1(S)[C@H]2CCN1C2 | 155 |

| isomer | energy |
|---|---|
| OCC1=NN=CNC1 | 0 |
| OCC1=NNCN=C1 | 15 |
| OCC1=CNCN=N1 | 40 |
| C=N/N=C(\C=N)CO | 66 |
| C1N=NC2(CN1)CO2 | 127 |
| OCC1=NN2CN2C1 | 153 |